Easiest reactions found, calculated (electronic energies, gas phase; reactants and products apart; closed-shell steps only)

reaction, barrier, reaction energy (eV)
C=C(Br)C(N)F.Nc1nnc(N)[nH]1>>C[C@@](Br)(Nc1nnc(N)[nH]1)[C@H](N)F  2.63 ± 0.04  -1.04 ± 0.04
C=C(Br)C(N)F.Nc1nnc(N)[nH]1>>Nc1nnc(N)n1C[C@@H](Br)[C@H](N)F  2.86 ± 0.04  -0.97 ± 0.04
C#CCN(C)C(C)=N>>C=C=CN/C(C)=N\C  2.13 ± 0.02  0.04 ± 0.02
C#CCN(C)C(C)=N>>C=C=C.C=NC(C)=N  2.39 ± 0.02  0.82 ± 0.02
C#CCN(C)C(C)=N>>C#CCN(C)C(=C)N  2.75 ± 0.02  0.42 ± 0.02
C=C(C)COC(=C)O>>C=C(C)CCC(=O)O  1.03 ± 0.01  -1.52 ± 0.01
C=C(C)COC(=C)O>>CC1(C)COC(=O)C1  1.90 ± 0.01  -1.84 ± 0.01
C=C(C)COC(=C)O>>C=C(C)CO.C=C=O  1.98 ± 0.01  0.61 ± 0.01
C=C(C)COC(=C)O>>CC1=CC(C)(O)OC1  3.31 ± 0.01  -0.90 ± 0.01
C1=N[C@@H]2CNC[C@H]1C2>>C=NCC1CC=CN1  2.31 ± 0.02  0.68 ± 0.02
C1=N[C@@H]2CNC[C@H]1C2>>C=NCC1CC=NC1  2.53 ± 0.02  0.52 ± 0.02
C1=N[C@@H]2CNC[C@H]1C2>>C=NCC1CCC=N1  4.71 ± 0.03  0.43 ± 0.02
C1=N[C@@H]2CNC[C@H]1C2>>C=NCC1C=NCC1  4.83 ± 0.03  0.54 ± 0.02
C=C(Cl)[C@@H]1C[C@H]1F>>FC1C=C(Cl)CC1  2.42 ± 0.09  -1.22 ± 0.02
C=C(Cl)[C@@H]1C[C@H]1F>>C/C(Cl)=C\C=C\F  2.58 ± 0.09  -0.56 ± 0.02
C=C(Cl)[C@@H]1C[C@H]1F>>C#C[C@@H]1C[C@H]1F.Cl  2.86 ± 0.02  1.34 ± 0.02
C=C(Cl)[C@@H]1C[C@H]1F>>C=C=C1CC1F.Cl  3.43 ± 0.02  1.76 ± 0.02
C=C(Cl)[C@@H]1C[C@H]1F>>C=C(Cl)C1C=C1.F  3.45 ± 0.02  1.54 ± 0.02
C=C(Cl)[C@@H]1C[C@H]1F>>C=C(Cl)C1=CC1.F  3.48 ± 0.02  1.40 ± 0.02
CC1OC12OCO2>>C=O.CC1OC1=O  1.66 ± 0.01  -0.01 ± 0.01
CC1OC12OCO2>>CC1(C=O)OCO1  2.13 ± 0.01  -0.51 ± 0.01
CC1OC12OCO2>>C=CC1(O)OCO1  2.40 ± 0.01  -0.63 ± 0.01